Calculated reaction energies (gas phase, electronic energies; relative to separate molecules; ±1.1 kcal/mol)

# CN=C=O.O=P(O)(O)O

| product | reaction energy (kcal/mol) |
|---|---|
| CNC(=O)OP(=O)(O)O | -21 |
| C/N=C(/O)OP(=O)(O)O | +4 |

# O=C=NCOC(F)(F)F.c1ccncc1

| product | reaction energy (kcal/mol) |
|---|---|
| O=C1[C@H]2C=C[C@H](N=C2)N1COC(F)(F)F | +6 |
| O=C(/N=C\OC(F)(F)F)C1C=CC=NC1 | +17 |
| O=C(/N=C/OC(F)(F)F)C1C=CN=CC1 | +15 |
| O=C(/N=C\OC(F)(F)F)C1C=NC=CC1 | +17 |

# C=C(C)CN=C=O.c1ccncc1

| product | reaction energy (kcal/mol) |
|---|---|
| C[C@]1(CN=C=O)C[C@H]2C=C[C@@H]1C=N2 | -5 |